Lowest calculated barriers found (gas phase, no zero-point energy)

{
  "reactant": "NCC1=C=CCN=C1",
  "reactions_kcal_mol": [
    {
      "product": "C1=CC2(C=NC1)CN2",
      "barrier": 34.4,
      "reaction_energy": -31.6,
      "error": 2.1
    },
    {
      "product": "NCC1=CNCC#C1",
      "barrier": 60.6,
      "reaction_energy": 16.5,
      "error": 0.6,
      "type": "[1,5] hydrogen shift"
    }
  ]
}